Loss of ketene, calculated barrier and reaction energy (gas phase, electronic energies; products apart, ions in contact; closed-shell steps only; machine-learned potential)

barrier, reaction energy in kcal/mol
CC(=O)C/C=C/C=[OH+] → C=C=O.C=CCC=[OH+]: 43.1 ± 0.3, 34.9 ± 0.3
COC(=C=O)OC(C)=O → C=C=O.COC(=O)C=O: 50.6 ± 0.5, -3.0 ± 0.4
CC/C=C(/F)SC(C)=O → C=C=O.CCCC(F)=S: 54.1 ± 0.7, 22.6 ± 0.6
CC(C)PCC=O → C=C=O.CC(C)P: 64.4 ± 0.5, 24.7 ± 0.5
COC(=O)CP[Si](C)(C)C → C=C=O.COP[Si](C)(C)C: 68.5 ± 0.7, 38.6 ± 0.7
COC(=C=O)OC(C)=O → C=C=O.COC(O)=C=O: 68.8 ± 0.4, 42.1 ± 0.4
N#CCPCC(=O)O → C=C=O.N#CCPO: 70.3 ± 0.6, 33.0 ± 0.6
CC(=O)PCOC(F)(F)F → C=C=O.FC(F)(F)OCP: 77.8 ± 0.8, 28.3 ± 0.7
CSPCOC(C)=O → C=C=O.CSPCO: 79.0 ± 0.6, 39.8 ± 0.6
CC(=O)CCPCC(=O)O → C=C=O.CCPCC(=O)O: 94.5 ± 0.7, 29.8 ± 0.7